Calculated relative energies of isomers, kcal/mol (gas phase, no zero-point energy; best shapes found; from a machine-learned potential, ±0.5 kcal/mol)

CCCC(=O)c1ccncc1  0.0
C/C=C\C(O)c1ccncc1  16.5
CC[C@H]1O[C@@H]1c1ccncc1  23.4
CCC(=O)/C=C1/C=CN=CC1  24.4

FC1=C(Cl)CCC1  0.0
C=C(F)C(=C)CCl  13.0
C=C(F)/C(Cl)=C\C  15.0
C=CC(Cl)C(=C)F  18.0
C=C(F)C1(Cl)CC1  23.5
C=C=C(Cl)CCF  30.1
FC(CCl)=C1CC1  33.5
FC1(Cl)CC12CC2  39.6

COC(=O)C[SiH3]  0.0
CO/C=C/O[SiH3]  16.2
COC([SiH3])C=O  31.4
CO[C@H]1O[C@@H]1[SiH3]  46.6
COC(O)C=[SiH2]  49.5

N/C=C(/S)C(O)NN=O  0.0
NC/C(S)=C(\O)NN=O  3.8
NCC(=S)C(O)NN=O  5.3
NCC(=S)C(O)/N=N/O  7.3
NCc1so[nH][nH]c1O  22.9
NCC(=S)C([OH2+])/N=N\[O-]  50.2